Calculated reactions, lowest barriers found (electronic energies, gas phase; relative to separate molecules; from a machine-learned potential)

Reactant: C=C(C)C(=N)S.COCCS
Product: C=C(C)C(N)(S)SCCOC
Barrier: 37.3 ± 2.1 kcal/mol
Reaction energy: -9.4 ± 0.8 kcal/mol